Substituent effects on [R]C(C)=C=O with ammonia (addition), calculated (gas phase, no zero-point energy; relative to separate molecules; lowest routes found; ±0.5 kcal/mol)

R = dimethylphosphino: CC(=C=O)P(C)C.N → CC(C(N)=O)P(C)C

| R | barrier (kcal/mol) | reaction energy (kcal/mol) |
|---|---|---|
| chloro | 34.5 | -45.9 |
| methylthio | 36.3 | -37.9 |
| propynyl | 36.6 | -37.7 |
| H | 37.8 | -38.3 |
| methoxymethyl | 41.0 | -39.5 |
| dimethylphosphino | 43.0 | -33.7 |